Computed reactions and their energies (gas phase, no zero-point energy; ±3 kJ/mol)

From N#CCCOP(=O)(O)OP(=O)(O)O

| product | reaction energy (kJ/mol) |
|---|---|
| N#CCCO[P+](O)(O)OP(=O)([O-])O | 44 |
| N=C=CCOP(=O)(O)OP(=O)(O)O | 101 |

From O=P(O)(O)OP(=O)(O)OCF

| product | reaction energy (kJ/mol) |
|---|---|
| O=P([O-])(OCF)O[P+](O)(O)O | 42 |
| O=P(O)(O)[OH+]P(=O)([O-])OCF | 143 |
| O=P1(O)OC(F)P(O)(O)(O)O1 | 125 |
| O=P1(O)OCOP(O)(O)(F)O1 | 47 |
| O=P(O)(O)OP1(O)(O)OC1F | 219 |